Computed reactant, transition state and product (gas phase, no zero-point energy; ±3 kJ/mol)

O=C(C#CCSCS)C(=S)Cl → C=C=CC(=O)C(=S)Cl.S=CS

16
reactant, positions in Å
O 0.760 3.049 -1.948
C 0.379 1.923 -1.731
C 0.326 1.354 -0.407
C 0.312 0.970 0.740
C 0.248 0.409 2.078
S 1.036 -1.221 2.181
C 0.155 -2.059 0.846
S -1.650 -2.085 0.962
C -0.083 1.015 -2.866
S -0.607 -0.490 -2.646
Cl 0.010 1.779 -4.398
H -0.793 0.319 2.387
H 0.772 1.040 2.794
H 0.434 -1.632 -0.115
H 0.497 -3.091 0.885
H -1.844 -0.964 0.258

16
transition state, 175 kJ/mol above the reactant
O 0.056 2.667 -1.673
C 0.072 1.470 -1.523
C 0.211 0.822 -0.211
C 0.433 1.270 0.971
C 0.565 0.750 2.261
S 0.876 -1.253 2.082
C -0.003 -1.691 0.711
S -1.745 -1.925 0.897
C -0.066 0.565 -2.743
S -0.754 -0.890 -2.722
Cl 0.508 1.312 -4.177
H -0.313 0.875 2.886
H 1.485 0.994 2.783
H 0.141 -0.399 -0.102
H 0.514 -2.314 -0.009
H -2.034 -1.942 -0.412

16
product, 41 kJ/mol relative to the reactant
O -0.220 2.022 -1.294
C 0.384 0.999 -1.086
C 1.079 0.677 0.177
C 0.870 1.423 1.239
C 0.634 2.163 2.282
S -0.135 -2.576 1.543
C -1.025 -2.392 0.204
S -2.145 -1.091 -0.015
C 0.453 -0.071 -2.182
S 1.526 -1.270 -2.230
Cl -0.739 0.166 -3.404
H -0.185 1.931 2.948
H 1.248 3.025 2.498
H 1.712 -0.197 0.221
H -0.953 -3.074 -0.639
H -2.549 -1.423 -1.249

Changing bonds at start, saddle and product (Å; atoms numbered as listed): C5–S6 1.81, 2.03, 4.86; C7–H14 1.09, 1.53, 3.51; C3–H14 3.00, 1.23, 1.08